Lowest calculated barriers found (gas phase, no zero-point energy; reactants and products apart; ±0.7 kcal/mol)

product, reaction energy, barrier (kcal/mol)

Reactions of C=C1SC=C1N.CC1=NOC1=N
C=C1S[C@H]([C@@]2(C)NOC2=N)C1=N	-30.3	12.7  (addition)


Reactions of CC(=O)NCS.CO
COC(C)=O.NCS	-0.1	38.4